Computed reactant, transition state and product (gas phase, no zero-point energy; from a machine-learned potential, ±0.5 kcal/mol)

NC(Cl)CC1CC1 → Cl.N=CCC1CC1 (loss of hydrogen chloride)

Start (Å)
C 0.203 1.516 -0.271
C 0.634 0.158 0.243
N 0.762 2.565 0.497
Cl 0.653 1.629 -2.062
C -0.024 -0.997 -0.457
C -0.297 -2.254 0.314
C -1.434 -1.350 -0.080
H -0.880 1.605 -0.288
H 1.723 0.088 0.169
H 0.378 0.133 1.305
H 1.772 2.523 0.494
H 0.481 3.472 0.155
H 0.238 -1.117 -1.498
H -0.012 -2.270 1.356
H -0.200 -3.198 -0.198
H -2.105 -1.685 -0.855
H -1.899 -0.766 0.702

Saddle point (Å), 25.3 kcal/mol above the start
C 0.180 1.494 0.081
C 0.569 0.179 0.634
N 0.995 2.483 -0.027
Cl -0.321 2.083 -2.584
C 0.023 -0.917 -0.254
C -0.194 -2.279 0.333
C -1.372 -1.406 -0.008
H -0.829 1.666 -0.266
H 1.653 0.115 0.745
H 0.120 0.083 1.628
H 1.975 2.375 0.183
H 0.705 3.212 -0.681
H 0.333 -0.851 -1.287
H 0.042 -2.417 1.379
H 0.006 -3.133 -0.295
H -1.970 -1.663 -0.868
H -1.922 -0.969 0.813

Product (Å), 10.7 kcal/mol from the start
C 0.177 1.331 -0.085
C 0.605 0.078 0.611
N 0.924 2.289 -0.461
Cl -0.626 4.420 -2.002
C 0.163 -1.148 -0.148
C -0.110 -2.419 0.599
C -1.250 -1.634 0.014
H -0.885 1.422 -0.311
H 1.688 0.087 0.754
H 0.142 0.059 1.603
H 1.902 2.131 -0.224
H 0.139 3.565 -1.341
H 0.593 -1.253 -1.135
H 0.015 -2.399 1.671
H 0.157 -3.353 0.128
H -1.754 -2.035 -0.850
H -1.887 -1.091 0.700

Changing bonds at start, saddle and product (Å; atoms numbered as listed): C1–Cl4 1.85, 2.78, 3.72; N3–H12 1.01, 1.02, 1.74; Cl4–H12 2.89, 2.44, 1.32


N/C(O)=C1\CC1=O → NC(=O)C1=C(O)C1 ([1,5] hydrogen shift)

Start (Å)
N 0.168 0.553 -1.918
C 0.029 0.811 -0.596
O -0.039 2.130 -0.345
C -0.073 -0.119 0.370
C -0.119 -1.601 0.702
C -0.301 -0.476 1.695
O -0.503 -0.178 2.846
H 0.445 -0.375 -2.172
H 0.499 1.305 -2.495
H -0.170 2.245 0.601
H 0.812 -2.159 0.722
H -0.991 -2.174 0.404

Saddle point (Å), 12.7 kcal/mol above the start
N 0.088 0.737 -1.905
C 0.185 0.761 -0.571
O -0.207 1.804 0.059
C 0.648 -0.332 0.209
C 0.034 -1.662 0.752
C 0.025 -0.336 1.403
O -0.615 0.537 2.066
H 0.485 -0.025 -2.419
H -0.279 1.537 -2.388
H -0.453 1.406 1.183
H 0.750 -2.411 1.058
H -0.903 -2.055 0.366

Product (Å), -3.1 kcal/mol from the start
N 0.341 0.522 -2.111
C 0.133 1.027 -0.867
O 0.088 2.222 -0.629
C -0.051 0.025 0.177
C -0.127 -1.455 0.593
C -0.293 -0.244 1.420
O -0.547 0.135 2.663
H 0.460 -0.462 -2.251
H 0.540 1.162 -2.855
H -0.570 1.099 2.680
H 0.792 -2.032 0.671
H -1.004 -2.039 0.323

Changing bonds at start, saddle and product (Å; atoms numbered as listed): O3–H10 0.96, 1.22, 3.56; O7–H10 3.32, 1.25, 0.96


OC[C@H]1C[C@@H]1c1ccc(Cl)cc1 → C/C(=C/c1ccc(Cl)cc1)CO

Start (Å)
C -1.452 0.522 -1.369
C -0.088 0.561 -0.717
C -1.229 1.371 -0.160
C 0.441 -0.611 0.017
C 1.816 -0.854 0.024
C 2.358 -1.942 0.697
C 1.511 -2.807 1.374
Cl 2.170 -4.171 2.215
C 0.139 -2.593 1.386
C -0.385 -1.498 0.711
C -1.217 2.869 -0.273
O -0.591 3.230 -1.496
H -1.543 1.027 -2.319
H -2.028 -0.385 -1.258
H 0.656 1.131 -1.255
H -1.645 1.010 0.773
H 2.474 -0.181 -0.509
H 3.423 -2.123 0.697
H -0.508 -3.278 1.914
H -1.456 -1.346 0.727
H -2.245 3.243 -0.245
H -0.673 3.295 0.575
H -0.659 4.179 -1.600

Saddle point (Å), 69.6 kcal/mol above the start
C -1.818 1.172 -2.473
C 0.060 0.019 -1.214
C -1.091 0.869 -1.231
C 0.577 -0.661 -0.059
C 1.853 -1.252 -0.130
C 2.417 -1.904 0.954
C 1.704 -1.989 2.145
Cl 2.397 -2.808 3.504
C 0.430 -1.444 2.247
C -0.128 -0.798 1.153
C -1.276 1.911 -0.146
O -0.843 3.152 -0.697
H -2.446 2.046 -2.528
H -1.747 0.495 -3.310
H 0.491 -0.259 -2.169
H -2.048 0.186 -1.250
H 2.412 -1.184 -1.054
H 3.399 -2.348 0.883
H -0.125 -1.546 3.167
H -1.142 -0.431 1.233
H -2.330 1.978 0.146
H -0.681 1.653 0.727
H -0.796 3.792 0.015

Product (Å), -7.4 kcal/mol from the start
C -1.647 1.184 -2.551
C -0.190 -0.258 -1.166
C -1.002 0.806 -1.251
C 0.500 -0.773 0.026
C 1.815 -1.236 -0.093
C 2.508 -1.739 0.999
C 1.873 -1.795 2.233
Cl 2.723 -2.430 3.602
C 0.562 -1.367 2.381
C -0.116 -0.865 1.277
C -1.325 1.695 -0.086
O -1.320 3.044 -0.545
H -1.337 2.180 -2.860
H -1.395 0.470 -3.331
H 0.010 -0.802 -2.083
H -2.733 1.213 -2.444
H 2.304 -1.193 -1.057
H 3.524 -2.086 0.900
H 0.077 -1.441 3.344
H -1.151 -0.571 1.387
H -2.317 1.439 0.306
H -0.596 1.560 0.713
H -1.500 3.611 0.205

Bond lengths, start to saddle to product (Å; atoms in order): C1–C2 1.51, 2.54, 2.47; C3–H16 1.08, 1.18, 2.14; C1–H16 2.21, 1.59, 1.09